Calculated relative energies of isomers, kJ/mol (gas phase, electronic energies; best shapes found; ±3 kJ/mol)

N[C@H]1C=NO[SiH2][C@H](S)N1  0
N=C[C@@H]1NO[SiH2][C@H](S)N1  12
N[C@H]1[C@@H]2NO[SiH2][C@H](S)N12  95

C=C(C)C(=O)C12NP1S2  0
C=C(C)C(=O)C(=S)N=P  14
C=C(C)/C([O-])=C1/[PH]2=N[S+]12  82
C=C(C)C(=O)C12PN1S2  119
C=C(C)C(=O)C1=PN1S  153
C=C(C)/C([O-])=C1\S[N+]1=P  205

COC(C=O)OC(C)=O  0
C=COC(OC)C(=O)O  46
C=C1O[C@H](OC)[C@@H](O)O1  55
C=C(O)OC(C=O)OC  104

C[C@H]1C(=O)C[C@@]1(C)S  0
C/C=C(\O)CC(C)=S  9
C=C(S)C/C(O)=C/C  26